Calculated reaction energies (gas phase, electronic energies; reactants and products apart; closed-shell steps only; ±0.6 kcal/mol)

COC1(C)CN=C1O

| product | reaction energy (kcal/mol) | kind |
|---|---|---|
| C=N/C(O)=C(\C)OC | 1 | ring opening |
| COC1(C)CNC1=O | -16 | [1,3] hydrogen shift |
| COC(C)CN=C=O | -25 |  |
| C=C1CN=C1O.CO | 20 | loss of methanol |

---

O=C(NO)C(O)(O)O

| product | reaction energy (kcal/mol) | kind |
|---|---|---|
| O.O=C(O)C(=O)NO | 2 | loss of water |
| O.O=C(O)/C(O)=N/O | 5 | loss of water |
| N=O.O[C]C(O)(O)O | 98 |  |

---

CC1NCN(N)C1(N)N

| product | reaction energy (kcal/mol) | kind |
|---|---|---|
| CC(NCNN)C(=N)N | 5 |  |
| CC1NCN(N)C1=N.N | 4 | loss of ammonia |
| C/C=N/CN(N)[C-](N)[NH3+] | 66 |  |

---

C/C=N/C(N)=O.C=NC(F)CC

| product | reaction energy (kcal/mol) | kind |
|---|---|---|
| CC[C@H](F)N1COC(N)=N[C@H]1C | -14 | [4+2] cycloaddition |
| CC/C(F)=N/CC(C)NC(N)=O | -32 | addition |
| CC[C@H](F)/N=C/[C@H](C)/N=C(/N)O | -15 | addition |

---

CC1OC=C1O.F[C@H]1[C@H]2O[C]N12

| product | reaction energy (kcal/mol) | kind |
|---|---|---|
| C[C@@H]1O[C@H]([C@@H]2O[C@@H]3[C@H](F)N23)C1=O | -82 | addition |
| CC1OC([N+]23[C]OC2C3F)C1[O-] | 9 | addition |

---

FC(CBr)C1(Cl)NN1

| product | reaction energy (kcal/mol) | kind |
|---|---|---|
| [NH-]/[NH+]=C(/Cl)C(F)CBr | 10 | ring opening |
| Cl.FC(CBr)C1=NN1 | 30 | loss of hydrogen chloride |
| FCC(Br)C1(Cl)NN1 | 2 |  |
| Br.C=C(F)C1(Cl)NN1 | 22 | loss of hydrogen bromide |
| FC1(C(Cl)CBr)NN1 | -4 |  |
| ClC1(/C=C/Br)NN1.F | 14 | loss of hydrogen fluoride |
| F[C@]1(Cl)NN[C@H]1CBr | -3 |  |
| FC(Br)CC1(Cl)NN1 | -1 |  |

---

COC(F)C/C=C(/O)[SiH3]

| product | reaction energy (kcal/mol) | kind |
|---|---|---|
| CO/C=C/C=C(/O)[SiH3].F | 15 | loss of hydrogen fluoride |
| COC(F)CCC(=O)[SiH3] | -7 | [1,3] hydrogen shift |
| COC(F)C/C=C/[SiH2]O | -41 |  |
| COC(F)CC=C=[SiH2].O | 39 | loss of water |
| COC(F)CC#C[SiH3].O | 16 | loss of water |

---

C=C(CN)NP

| product | reaction energy (kcal/mol) | kind |
|---|---|---|
| C/C(CN)=[NH+]/[PH-] | 16 | [1,4] hydrogen shift |
| C/C(CN)=N/P | 3 | [1,3] hydrogen shift |
| CC1(NP)CN1 | 15 |  |